Lowest calculated barriers found (gas phase, no zero-point energy; ±0.4 kcal/mol)

{"reactant": "N[C@]12CN1[C@@H]2O", "reactions_kcal_mol": [{"product": "N[C]C/N=C\\O", "barrier": 25.6, "reaction_energy": -5.9}]}